Isomers, calculated energies in kcal/mol (gas phase, electronic energies; best shapes found; from a machine-learned potential, ±0.6 kcal/mol)

C=C[C@](C)(NC)[C@H](C)[SiH2]O < CN[C@@]1(C)[C@H](O)C[SiH2][C@H]1C < CN[C@@](C)(C(C)=O)[C@H](C)[SiH3] < C=C(O)[C@](C)(NC)[C@H](C)[SiH3]
0.0, 16.0, 24.5, 35.3

C=CO[C@H](F)[C@@H](O)NC < CN1CC(F)OCCO1 < C=COC(F)CN(C)O
0.0, 24.8, 33.7

C=C1OC[C@H]([C@@H](C)CC)O1 < C=C(OC)O/C=C(/C)CC < C/C=C(/C)[C@H]1C[C@H](OC)O1
0.0, 21.3, 21.4

NCC1CCC[Se]1 < C=CC(CN)[Se]C < C[Se][C@H]1CN[C@H]1C
0.0, 19.9, 28.4

C#C/C(CB(O)O)=[NH+]\O < C=C1[OH+]B(O)C/C1=N/O < C#C/C(CB(O)O)=N\[OH2+]
0.0, 9.9, 29.6

C[Se][C@H]1S[C@@H]1C < C[Se]C/C=C\S < C=CC(S)[Se]C < C[Se][C@H]1C[C@@H]1S
0.0, 3.6, 5.7, 11.4